Calculated start, saddle point and product (gas phase, electronic energies; ±0.8 kcal/mol)

CC1=C[C@](N)([C@@]2(C)CN2)CO1 → C/N=C(\C)C1(N)C=C(C)OC1

Start (Å)
C 2.77 1.86 0.50
C 1.80 0.81 0.12
C 0.74 0.84 -0.69
C 0.03 -0.48 -0.65
N -0.19 -1.04 -1.98
C -1.26 -0.38 0.18
C -1.10 0.02 1.62
C -2.53 -0.04 -0.49
N -2.23 -1.45 -0.13
C 1.10 -1.32 0.08
O 1.99 -0.40 0.73
H 2.54 2.79 -0.01
H 2.75 2.02 1.58
H 3.78 1.55 0.24
H 0.40 1.71 -1.23
H -0.47 -0.31 -2.63
H -0.95 -1.71 -1.94
H -0.63 1.00 1.70
H -0.49 -0.70 2.17
H -2.08 0.08 2.10
H -2.56 0.14 -1.56
H -3.28 0.48 0.09
H -2.74 -1.70 0.71
H 1.66 -1.89 -0.66
H 0.70 -1.99 0.84

Saddle point (Å), 66.4 kcal/mol above the start
C 2.53 2.10 0.25
C 1.68 0.91 0.01
C 0.59 0.74 -0.74
C 0.05 -0.65 -0.55
N -0.19 -1.36 -1.79
C -1.22 -0.67 0.37
C -1.01 -0.08 1.75
C -2.48 -0.11 -0.36
N -2.10 -1.71 0.23
C 1.25 -1.29 0.20
O 2.06 -0.20 0.71
H 2.17 2.95 -0.33
H 2.53 2.36 1.30
H 3.56 1.89 -0.04
H 0.12 1.51 -1.33
H -0.33 -0.73 -2.56
H -1.02 -1.94 -1.68
H -0.61 0.94 1.71
H -0.30 -0.69 2.32
H -1.95 -0.08 2.29
H -2.24 0.18 -1.37
H -2.99 0.60 0.28
H -3.20 -1.00 -0.46
H 1.84 -1.85 -0.53
H 0.98 -1.93 1.03

Product (Å), -11.9 kcal/mol from the start
C 2.99 1.83 0.35
C 1.99 0.76 0.11
C 0.97 0.69 -0.75
C 0.25 -0.63 -0.59
N 0.11 -1.42 -1.80
C -1.12 -0.38 0.03
C -1.12 0.18 1.43
C -3.47 -0.36 -0.16
N -2.15 -0.61 -0.68
C 1.22 -1.33 0.39
O 2.14 -0.34 0.89
H 2.80 2.68 -0.30
H 2.93 2.16 1.39
H 3.99 1.46 0.18
H 0.66 1.46 -1.44
H 0.78 -1.12 -2.50
H -0.83 -1.29 -2.16
H -1.65 1.13 1.46
H -0.11 0.34 1.80
H -1.64 -0.50 2.11
H -4.02 0.25 -0.87
H -3.50 0.13 0.82
H -4.00 -1.31 -0.08
H 1.78 -2.09 -0.16
H 0.73 -1.80 1.24

Changing bonds at start, saddle and product (Å; atoms numbered as listed): C6–C8 1.48, 1.56, 2.36; N9–H23 1.01, 1.48, 2.07; C8–H23 2.05, 1.15, 1.09